C=C=CCOC with 5 partners: lowest calculated barriers found (gas phase, no zero-point energy; relative to the pair in contact; products in contact; ±0.5 kcal/mol)

barrier and reaction energy in kcal/mol
methoxide → C=[C-]/C=C/OC.CO   9   +4
cyanomethanide → CC#N.[CH2-]C#CCOC   11   +1
borohydride → B.[CH2-]/C=C/COC   21   +13
ammonium → C[O+]1CC=CC1.N   21   -11
chloride → [CH2-]/C(Cl)=C\COC   24   +22